Computed reactant, transition state and product (electronic energies, gas phase; ±0.6 kcal/mol)

[O-][N+]#C[SiH3] → [C-]#[N+]O[SiH3] ([1,3] shift of a group)

Reactant (Å):
C -0.2 -0.0 0.7
N -0.4 0.0 1.8
O -0.7 0.1 3.0
Si 0.3 -0.1 -1.1
H -1.0 0.1 -1.9
H 0.8 -1.4 -1.4
H 1.3 0.9 -1.4

Transition state (Å), 54.0 kcal/mol above it:
C 1.7 -0.0 1.0
N 0.5 0.2 1.2
O -0.8 0.5 1.4
Si -0.2 -0.1 -0.6
H -0.7 1.2 -1.0
H 0.9 -0.5 -1.5
H -1.1 -1.2 -0.4

Product (Å), at 11.5 kcal/mol:
C 2.1 0.1 1.7
N 1.0 0.2 1.3
O -0.2 0.3 0.9
Si -0.6 -0.0 -0.7
H -1.2 1.2 -1.2
H 0.7 -0.4 -1.4
H -1.6 -1.1 -0.7

Bond lengths, start to saddle to product (Å; atoms in order): C1–Si4 1.82, 2.45, 3.62; O3–Si4 4.19, 2.18, 1.70


N=C(OC1(F)CC1)C(N)O → N.N=C(C=O)OC1(F)CC1 (loss of ammonia)

Reactant (Å):
N 0.9 0.8 -1.0
C -0.2 0.5 -0.5
O -0.4 -0.2 0.7
C 0.7 -0.6 1.5
F 0.2 -1.3 2.5
C 1.9 0.2 1.7
C 2.0 -1.2 1.0
C -1.6 0.8 -1.0
N -2.3 -0.4 -1.2
O -1.5 1.4 -2.3
H 0.7 1.3 -1.8
H 2.2 0.2 2.8
H 2.1 1.0 1.2
H 2.4 -2.0 1.5
H 2.2 -1.1 -0.1
H -2.0 1.5 -0.4
H -3.3 -0.2 -1.3
H -2.2 -1.0 -0.4
H -1.4 0.7 -2.9

Transition state (Å), 39.1 kcal/mol above it:
N 1.0 0.8 -0.9
C -0.1 0.5 -0.5
O -0.4 -0.1 0.7
C 0.6 -0.5 1.5
F 0.0 -1.1 2.6
C 1.9 0.2 1.9
C 1.9 -1.1 1.1
C -1.5 0.9 -1.1
N -2.2 -0.4 -1.5
O -1.3 1.4 -2.4
H 0.8 1.3 -1.8
H 2.2 0.2 2.9
H 2.1 1.1 1.3
H 2.2 -2.0 1.7
H 2.2 -1.1 0.1
H -2.1 1.5 -0.4
H -3.2 -0.4 -1.3
H -1.8 -1.2 -1.3
H -1.9 0.2 -2.6

Product (Å), at 8.9 kcal/mol:
N 1.1 1.0 -0.9
C -0.1 1.0 -0.4
O -0.4 0.5 0.8
C 0.5 -0.2 1.5
F -0.2 -0.7 2.6
C 1.9 0.2 1.8
C 1.6 -1.1 1.0
C -1.3 1.7 -1.0
N -1.9 -1.1 -1.6
O -1.2 2.3 -2.1
H 1.0 1.6 -1.8
H 2.2 0.0 2.8
H 2.3 1.0 1.2
H 1.7 -2.1 1.5
H 1.8 -1.1 -0.0
H -2.3 1.6 -0.5
H -2.9 -1.3 -1.3
H -1.3 -1.7 -1.1
H -1.9 -1.2 -2.6

Bond lengths, start to saddle to product (Å; atoms in order): C8–N9 1.44, 1.54, 2.87; O10–H19 0.96, 1.40, 3.64; N9–H19 2.27, 1.19, 1.01


CCC(=C=C=O)NCN → C=N.CCC(=N)C=C=O

Reactant (Å):
C 1.1 -1.4 -1.9
C 1.2 -0.1 -1.1
C 0.1 0.1 -0.1
C -1.2 0.2 -0.6
C -1.8 0.3 -1.7
O -2.5 0.3 -2.6
N 0.4 0.1 1.2
C -0.7 0.2 2.2
N -1.2 1.5 2.4
H 0.2 -1.4 -2.5
H 1.1 -2.2 -1.2
H 2.0 -1.5 -2.5
H 2.2 -0.1 -0.5
H 1.3 0.8 -1.7
H 1.3 -0.0 1.4
H -0.2 -0.1 3.1
H -1.4 -0.5 2.0
H -0.5 2.2 2.5
H -1.7 1.7 1.5

Transition state (Å), 36.0 kcal/mol above it:
C 0.9 -1.4 -1.9
C 1.3 -0.2 -1.1
C 0.3 0.1 -0.0
C -1.0 0.6 -0.4
C -1.5 0.8 -1.5
O -2.1 1.0 -2.6
N 0.5 -0.1 1.2
C -0.8 0.3 2.5
N -1.6 1.3 2.1
H -0.0 -1.3 -2.4
H 0.9 -2.3 -1.2
H 1.7 -1.6 -2.7
H 2.3 -0.3 -0.7
H 1.3 0.7 -1.8
H 1.5 -0.5 1.4
H -0.1 0.5 3.3
H -1.2 -0.7 2.5
H -1.2 2.2 2.3
H -1.6 1.0 0.7

Product (Å), at 9.7 kcal/mol:
C 0.6 -1.8 -2.1
C 1.3 -0.6 -1.5
C 0.7 -0.1 -0.2
C -0.5 0.7 -0.4
C -1.0 1.1 -1.6
O -1.4 1.4 -2.6
N 1.1 -0.4 1.0
C -1.0 1.1 3.3
N -1.9 1.6 2.5
H -0.5 -1.5 -2.4
H 0.5 -2.6 -1.4
H 1.1 -2.1 -3.0
H 2.3 -0.9 -1.2
H 1.4 0.2 -2.2
H 1.9 -0.9 0.9
H -1.1 1.2 4.3
H -0.2 0.5 2.8
H -2.6 2.1 3.0
H -1.1 1.1 0.5

Bond lengths, start to saddle to product (Å; atoms in order): N7–C8 1.46, 1.88, 3.42; N9–H19 1.01, 1.40, 2.22; C4–H19 2.60, 1.27, 1.09